Isomers, calculated energies in kJ/mol (gas phase, no zero-point energy; best shapes found; ±3 kJ/mol)

C[C@H]1Cc2ccnn2[C@@H]1Br  0
C/C(=C\Br)Cc1ccn[nH]1  49
C[C@H]1CC2=NN=C[C@@H]2[C@@H]1Br  108
C/C(=C\Br)CC(=N)C=C=N  152
C/C(=C\Br)CC1C=CN=N1  174

---

CC1=CC(=N)PCN1  0
CC1=C([C]N)PCN1  121
CC1=C=C(N)PCN1  148
CC1=[C-]C([NH3+])=PCN1  284

---

C/C=C(/COC)C(=N)O  0
C=CC(COC)C(=N)O  10
COCC(=C=O)C(C)N  45
COCC1=C(O)NC1C  97

---

C1=NCC[C@H]2O[C@@H]12  0
O=NC1C=CCC1  110
C1=CN2CCC1O2  119